Calculated relative energies of isomers, eV (gas phase, no zero-point energy; best shapes found; from a machine-learned potential)

C[C@H]1CCN[C@H](C)C1 < C=C[C@H](C)C[C@@H](C)N < C=NC(C)CC(C)C
0.00, 0.66 ± 0.02, 0.69 ± 0.02

C=C=C1C(=C)OCC1=O < C=C1CC2=C1C(=O)CO2 < C=C1CC(=O)/C1=C1\CO1 < CC1=CC2=C1C(=O)CO2
0.00, 0.23 ± 0.02, 0.95 ± 0.02, 1.35 ± 0.02

FC1CC=NC=C1Cl < FC1=C(Cl)C=NCC1 < FC1=CCNC=C1Cl < F[C@]12CC=N[C@H]1[C@@H]2Cl < C=N/C=C(/Cl)C(=C)F < FC1=C(Cl)[CH-][NH+]=CC1
0.00, 0.03 ± 0.02, 0.22 ± 0.02, 0.73 ± 0.02, 1.05 ± 0.02, 1.14 ± 0.02

[BH3-]O[P+](O)(OC)OC(C)=O < [BH3-]O[P+](O)(O)OCC(C)=O < BO[PH](O)(O)OCC(C)=O < [BH3-]OC(=O)CO[P+](C)(O)O < [BH3-][OH+]P1(O)(O)OC=C(C)O1 < [BH3-][O+]1CC(=O)CO[PH]1(O)O < [BH3-][OH+]P1(O)(O)OC1C(C)=O
0.00, 0.07 ± 0.03, 0.69 ± 0.03, 0.74 ± 0.03, 1.05 ± 0.03, 1.97 ± 0.03, 2.01 ± 0.03